Isomers, calculated energies in kcal/mol (electronic energies, gas phase; best shapes found; machine-learned potential)

CO[C@@H]1C(=O)NC(=O)[C@H]1C1CCC1  0.0
COCC(C(=O)N=C=O)C1CCC1  17.4 ± 0.9
COC1=C(O)NC(=O)C1C1CCC1  24.9 ± 0.9
COC(C(N)=O)C(=C=O)C1CCC1  30.1 ± 0.9

CC[C@@H]1C(=O)NC(=O)[C@H]1OC  0.0
CC[C@@H]1C(O)=NC(=O)[C@H]1OC  16.5 ± 0.8
CCC(COC)C(=O)N=C=O  18.2 ± 0.8
CCCC(OC)C(=O)N=C=O  18.6 ± 0.8

C=COC1CCC1=O  0.0
C=COC(=C)C(=C)O  1.7 ± 0.3
C=COC(=C=O)CC  8.6 ± 0.3
C=COC1=C(O)CC1  11.6 ± 0.3
OC12CC=[O+][C-]1CC2  47.0 ± 2.0

CC(C)(C)[C@@H]1C(=O)NC(=O)[C@H]1[SiH3]  0.0
CC(C)(C)[C@@H]1C(=O)N=C(O)[C@H]1[SiH3]  16.4 ± 0.8
CC(C)(C)CC([SiH3])C(=O)N=C=O  19.7 ± 0.8

C=C1OC(=O)SC/C1=C/F  0.0
C=C=C(C=O)CSC(=O)F  6.8 ± 0.7
C=C=C(CSC=O)C(=O)F  8.3 ± 0.7
C=C=C1CSC(=O)OC1F  9.9 ± 0.7
C=C1OC(=S)OC(F)C1=C  12.3 ± 0.7

C/C=C(\C=O)CCF  0.0
FCCC1=COCC1  2.4 ± 0.6
FCCC1=C[OH+]C[CH-]1  77.2 ± 0.6

C#C[C@@H]1C(=O)NC(=O)[C@@H]1C#N  0.0
C#CC(CC#N)C(=O)N=C=O  12.2 ± 0.8
C#CCC(C#N)C(=O)N=C=O  13.7 ± 0.8
C=C=CC(C#N)C(=O)N=C=O  14.1 ± 0.8
C#C[C@@H]1C(=O)OC(=N)[C@@H]1C#N  18.7 ± 0.8
O=C1C=C=CN=C=CC(=O)N1  38.9 ± 0.8
C#CC(C=C=N)C(=O)N=C=O  39.0 ± 0.8
N#C[C@H]1C(=O)N[C@H]2OC=C=C12  55.5 ± 0.8

C=C(C)[C@@H]1C(=O)NC(=O)[C@H]1P(C)C  0.0
CC(C)=CC(C(=O)N=C=O)P(C)C  17.5 ± 0.9
C=C1C[C@]2(O)NC(=O)[C@@H](P(C)C)[C@H]12  26.2 ± 0.9

CC#C[C@@H]1C(=O)NC(=O)[C@H]1S  0.0
CC#CCC(S)C(=O)N=C=O  15.5 ± 0.8
CC#C[C@@H]1C(=O)N[C@@]2(O)S[C@@H]12  21.8 ± 0.8
CC#CCC(=O)NC(=O)C=S  22.6 ± 0.8
C=C=C=CC(S)C(=O)NC=O  36.2 ± 0.8
CC1=C=C2[C@H](S)C(=O)N[C@H]2O1  52.3 ± 0.8

N#C[C@@H]1C(=O)NC(=O)[C@H]1[SiH3]  0.0
N#CC1=C(O)NC(=O)C1[SiH3]  11.9 ± 0.7
N#C[C@@H]1C(=O)N=C(O)[C@H]1[SiH3]  15.3 ± 0.7
N#C[C@@H]1C(O)=NC(=O)[C@H]1[SiH3]  15.9 ± 0.7
N#CC(C(N)=O)C([SiH3])=C=O  22.6 ± 0.7
O=C1NC(=O)[C@]2(C=N2)[C@@H]1[SiH3]  35.6 ± 0.7
N=C=CC([SiH3])C(=O)N=C=O  39.5 ± 0.7
N#CC(C=[SiH2])C(=O)NC=O  49.2 ± 0.7